Ring closure (ring of 5), calculated barrier and reaction energy (electronic energies, gas phase; closed-shell steps only; from a machine-learned potential, ±0.6 kcal/mol)

barrier, reaction energy in kcal/mol
C=NC(=C)C(C)NC>>C=C1[N-]C[NH+](C)C1C  29  +23
C=C(C=O)C(=O)CS>>O=CC1=C([O-])C[SH+]C1  28  +25
C=N/C(C)=C\PCC>>CC[PH]1=CC(C)=NC1  13  -1
CO/C([O-])=C(/C)C(=O)CC=O>>COC(=O)C1(C)O[CH-]CC1=O  65  +59
C/C(Cl)=C(/C#CF)C(C)N>>C/C(Cl)=C1/[C-]=C(F)[NH2+]C1C  22  +20
O=C(NC#CBr)C1(Br)CO1>>Brc1[c-][nH+]c(C2(Br)CO2)o1  25  +16